Computed reactant, transition state and product (gas phase, electronic energies; ±0.7 kcal/mol)

C/N=C(\CF)CC(=O)OC → CN/C(=C\C(=O)OC)CF ([1,3] hydrogen shift)

Reactant (Å):
C 0.2 0.8 0.7
C -0.2 -0.7 0.9
N -1.2 -1.0 1.5
C -1.5 -2.4 1.6
C 0.2 1.2 -0.7
O 0.2 0.5 -1.6
O 0.3 2.6 -0.8
C 0.4 3.0 -2.2
C 0.8 -1.6 0.2
F 1.3 -2.5 1.2
H 1.1 1.0 1.2
H -0.6 1.4 1.3
H -1.2 -2.8 2.6
H -2.6 -2.5 1.7
H -1.1 -3.0 0.9
H -0.5 2.7 -2.7
H 0.5 4.1 -2.1
H 1.3 2.6 -2.7
H 0.4 -2.2 -0.6
H 1.7 -1.1 -0.2

Transition state (Å), 53 kcal/mol above it:
C 0.3 0.8 0.6
C 0.3 -0.6 0.9
N -0.8 -0.9 1.4
C -1.5 -2.2 1.7
C 0.1 1.2 -0.8
O -0.3 0.4 -1.6
O 0.3 2.5 -1.0
C -0.0 2.9 -2.4
C 1.4 -1.5 0.4
F 1.2 -2.8 0.9
H 1.1 1.4 1.1
H -1.0 0.4 1.3
H -1.2 -2.4 2.8
H -2.5 -2.1 1.7
H -1.1 -3.0 1.1
H -1.1 2.6 -2.6
H 0.2 3.9 -2.4
H 0.6 2.3 -3.1
H 1.4 -1.5 -0.6
H 2.3 -1.2 0.8

Product (Å), at -8 kcal/mol:
C 0.7 0.6 0.2
C 0.5 -0.7 0.5
N -0.6 -1.3 0.2
C -0.9 -2.8 0.3
C -0.2 1.4 -0.5
O -1.3 1.0 -1.0
O 0.2 2.7 -0.7
C -0.7 3.5 -1.4
C 1.5 -1.4 1.3
F 1.0 -1.8 2.5
H 1.6 1.1 0.6
H -1.3 -0.8 -0.4
H -0.6 -3.1 1.3
H -1.9 -2.9 0.2
H -0.3 -3.3 -0.4
H -1.7 3.5 -1.0
H -0.2 4.5 -1.4
H -0.8 3.1 -2.5
H 1.8 -2.3 0.8
H 2.4 -0.8 1.5

Bond lengths, start to saddle to product (Å; atoms in order): C1–H12 1.09, 1.56, 2.53; N3–H12 2.47, 1.26, 1.01